[R]C=CNC(C=C)OC(F)(F)F ([1,3] hydrogen shift): computed barriers for 5 substituents R (gas phase, no zero-point energy; closed-shell steps only; lowest routes found; ±1 kcal/mol)

R = 2-oxopropyl: C=CC(N/C=C/CC(C)=O)OC(F)(F)F → C=CC(/N=C/CCC(C)=O)OC(F)(F)F

barrier relative to R = H, reaction energy (kcal/mol)
- mercapto  -4  -3
- trifluoromethyl  -2  -2
- propynyl  0  1
- 2-oxopropyl  1  -4
- H  0  -4
(R = H: 67 kcal/mol)